Isomers by computed energy, kJ/mol (electronic energies, gas phase; best shapes found; machine-learned potential, ±2 kJ/mol)

FC1=C(Cl)[SiH2]C=N1 < FC1=NC[SiH]=C1Cl < FC1=NC=[SiH]C1Cl < [C-]#[N+]/C(F)=C(\[SiH3])Cl < FC1=C(Cl)[SiH2][C]N1
0, 47, 85, 97, 161